Isomers by computed energy, kcal/mol (gas phase, electronic energies; best shapes found; ±0.5 kcal/mol)

isomer,energy
CCC(C)=C=NN(C)C,0.0
CC1=C(NN(C)C)CC1,3.0
C=C=C(CC)NN(C)C,12.1

isomer,energy
C=C=C=C(N)C=N,0.0
C=C=CNC=C=N,20.5
C=C=C1NC=C1N,20.8
CC#CNC=C=N,21.9
C=CC1=C(N)C=N1,23.8